O=C=O with 6 partners: lowest calculated barriers found (gas phase, electronic energies; relative to the pair in contact; closed-shell steps only; machine-learned potential)

| partner | products | barrier (eV) | reaction energy (eV) |
|---|---|---|---|
| acetylium | O=C(O)CC#[O+] | 2.59 ± 0.01 | 0.94 ± 0.01 |
| borohydride | [BH3-]OC=O | 0.79 ± 0.01 | -1.06 ± 0.01 |
| cyanide | N#CC(=O)[O-] | 0.03 ± 0.02 | -0.48 ± 0.02 |
| acetate | CC(=O)OC(=O)[O-] | 0.04 ± 0.01 | -0.05 ± 0.01 |
| dihydrogen phosphate | O=C([O-])OP(=O)(O)O | 0.12 ± 0.02 | -0.08 ± 0.03 |
| tert-butyl cation | COC1=[O+]C1(C)C | 4.97 ± 0.01 | 1.76 ± 0.01 |